Computed reactions, easiest found (electronic energies, gas phase; reactants and products apart; closed-shell steps only)

# CC(=O)CCC(N)=O.CNC
→ CCC(N)=O.CNCC(C)=O: barrier 361 ± 3 kJ/mol; ΔE 4 ± 3 kJ/mol
→ CC(=O)CCN(C)C.NC=O: barrier 432 ± 9 kJ/mol; ΔE 46 ± 3 kJ/mol

* * *

# CC(=O)NC(=O)O.CNC
→ CN(C)C(C)(O)NC(=O)O: barrier 152 ± 3 kJ/mol; ΔE -15 ± 3 kJ/mol  (addition)
→ CC(=O)NC(O)(O)N(C)C: barrier 155 ± 3 kJ/mol; ΔE 3 ± 3 kJ/mol  (addition)

* * *

# CNC.NC(=O)Cc1ccc(F)cc1
→ CN(C)C(N)(O)Cc1ccc(F)cc1: barrier 162 ± 4 kJ/mol; ΔE 13 ± 4 kJ/mol  (addition)

* * *

# CNC.NC(=O)CC=O
→ CN(C)C(O)CC(N)=O: barrier 72 ± 3 kJ/mol; ΔE -69 ± 3 kJ/mol  (addition)
→ CN(C)C(N)(O)CC=O: barrier 157 ± 3 kJ/mol; ΔE 8 ± 3 kJ/mol  (addition)
→ CN(C)C(=O)CC=O.N: barrier 186 ± 3 kJ/mol; ΔE -16 ± 3 kJ/mol
→ CNCC(N)(O)CC=O: barrier 338 ± 3 kJ/mol; ΔE -12 ± 3 kJ/mol  (addition)

* * *

# CNC.NC(=O)CC1CC1
→ CNCOC(N)CC1CC1: barrier 344 ± 3 kJ/mol; ΔE 41 ± 3 kJ/mol  (addition)

* * *

# CCC(N)=O.CCO
→ CCOC(N)(O)CC: barrier 162 ± 2 kJ/mol; ΔE 3 ± 2 kJ/mol  (addition)
→ CCOC(=O)CC.N: barrier 162 ± 2 kJ/mol; ΔE -18 ± 2 kJ/mol

* * *

# CC(=O)CC(N)=O.CCO
→ CCOC(C)(O)CC(N)=O: barrier 131 ± 3 kJ/mol; ΔE -58 ± 3 kJ/mol  (addition)

* * *

# CC(N)=O.CCO
→ CCOC(C)(N)O: barrier 149 ± 2 kJ/mol; ΔE 7 ± 2 kJ/mol  (addition)

* * *

# C=CCCC(N)=O.CCO
→ C=CCCC(=O)OCC.N: barrier 165 ± 3 kJ/mol; ΔE -16 ± 3 kJ/mol
→ CCOCCCCC(N)=O: barrier 231 ± 3 kJ/mol; ΔE -70 ± 3 kJ/mol  (addition)

* * *

# CCO.CSNC(C)=O
→ CCOC(C)(O)NSC: barrier 169 ± 3 kJ/mol; ΔE -4 ± 3 kJ/mol  (addition)
→ C.CCOC(=O)NSC: barrier 327 ± 3 kJ/mol; ΔE -43 ± 3 kJ/mol

* * *

# CCO.NC(=O)CF
→ CCOC(N)(O)CF: barrier 160 ± 2 kJ/mol; ΔE 7 ± 2 kJ/mol  (addition)
→ CCOC(=O)CF.N: barrier 167 ± 2 kJ/mol; ΔE 1 ± 2 kJ/mol

* * *

# CCO.CSCC(N)=O
→ CCOC(N)(O)CSC: barrier 163 ± 3 kJ/mol; ΔE 5 ± 3 kJ/mol  (addition)
→ CCCSCC(N)=O.O: barrier 376 ± 9 kJ/mol; ΔE -50 ± 3 kJ/mol